Easiest calculated reactions found for CC(=O)NC(C)Cl, by partner (gas phase, no zero-point energy; relative to separate molecules)

- hydrogen bromide → C[C@@H](Cl)N[C@@](C)(O)Br (barrier 41 ± 2 kJ/mol, reaction energy 14 ± 3 kJ/mol)
- acetic acid → CC(=O)O[C@@](C)(O)N[C@H](C)Cl (barrier 51 ± 3 kJ/mol, reaction energy 12 ± 3 kJ/mol)
- ozone → CC(=O)NC(C)(Cl)OOO (barrier 96 ± 9 kJ/mol, reaction energy -191 ± 3 kJ/mol)
- water → CC(Cl)NC(C)(O)O (barrier 161 ± 2 kJ/mol, reaction energy 4 ± 2 kJ/mol)
- ethanol → CCO[C@@](C)(O)N[C@@H](C)Cl (barrier 166 ± 3 kJ/mol, reaction energy -8 ± 3 kJ/mol)